Calculated barriers (gas phase, no zero-point energy; machine-learned potential)

C=NCSC1(C)CCCS1
→ C=C1CCCS1.C=NCS: barrier 53.8 ± 0.7 kcal/mol
→ C=NC=S.CC1CCCS1: barrier 64.0 ± 2.1 kcal/mol
→ C=NCS[S+]1CCC[C-]1C: barrier 65.8 ± 2.1 kcal/mol  ([1,2] shift of a group)
→ C=CCC(C)(S)SCN=C: barrier 82.9 ± 2.1 kcal/mol
→ C=NCS[C@H]1CCS[C@H]1C: barrier 84.1 ± 0.7 kcal/mol
→ C[C@]12SCC[C@H]1CNCS2: barrier 89.7 ± 0.7 kcal/mol


C=C(/N=C/[SiH3])SCC
→ C=C=NC[SiH3].CC=S: barrier 46.6 ± 0.6 kcal/mol
→ C=C.CC(=S)/N=C/[SiH3]: barrier 49.0 ± 0.6 kcal/mol  (loss of ethylene)
→ CCS/C(C)=N/C=[SiH2]: barrier 56.1 ± 0.6 kcal/mol  ([1,5] hydrogen shift)